Calculated reactions (gas phase, no zero-point energy; reactants and products apart)

C[CH2:1][C@:2]1(C)C[C@@H:3]1C=[O:4] → C/[CH:1]=[C:2](\C)C/[CH:3]=C\[OH:4] (rearrangement): broken C1–H5, C2–C3; formed O4–H5; Ea = 149 ± 1 kJ/mol, ΔE 12 ± 1 kJ/mol

C[CH2:1][C@:2]1(C)C[C@@H:3]1C=[O:4] → C/[CH:1]=[C:2](\C)C/[CH:3]=C/[OH:4] (rearrangement): broken C1–H5, C2–C3; formed O4–H5; Ea = 260 ± 1 kJ/mol, ΔE 24 ± 1 kJ/mol

CC[C@:1]1([CH3:2])C[C@@H:3]1C=[O:4] → CC[C:1](C/[CH:3]=C/[OH:4])=[CH2:2] (rearrangement): broken C1–C3, C2–H5; formed O4–H5; Ea = 268 ± 1 kJ/mol, ΔE 25 ± 1 kJ/mol

* * *

C1=C2C1[N:4]=N[CH2:3]2.O=C(O)N=[C:2]=[CH2:1] → O=C(O)/N=[CH:2]/[CH2:1][N:4]1N=[CH:3]C2=CC21 (addition): broken C3–H5; formed C1–N4, C2–H5; Ea = 208 ± 4 kJ/mol, ΔE -133 ± 4 kJ/mol

C1=C2C[N:3]=N[CH:4]12.C=C=N[C:1](O)=[O:2] → C=C=N[C:1](O)([OH:2])[N:3]1CC2=C[C:4]2=N1 (addition): broken C4–H5; formed C1–N3, O2–H5; Ea = 286 ± 4 kJ/mol, ΔE 83 ± 4 kJ/mol

* * *

C/C=N\CC(=C=[N:1][OH:2])[NH:3]C → C/C=N\C/C(C#[N:1])=[N:3]\C.[OH2:2] (loss of water): broken N1–O2, N3–H4; formed O2–H4; Ea = 66 ± 3 kJ/mol, ΔE -191 ± 3 kJ/mol

C/C=N\CC(=C=N[OH:1])[NH:2]C → C/C=N\CC(=C=N[O-:1])[NH2+:2]C ([1,5] hydrogen shift): broken O1–H3; formed N2–H3; Ea = 180 ± 3 kJ/mol, ΔE 149 ± 3 kJ/mol

C/C=N\CC(NC)=[C:1]=N[OH:2] → C/C=N\C/C(NC)=[CH:1]/N=[O:2] ([1,3] hydrogen shift): broken O2–H3; formed C1–H3; Ea = 197 ± 4 kJ/mol, ΔE -63 ± 3 kJ/mol